Addition, calculated reaction energy (gas phase, electronic energies; relative to separate molecules; closed-shell steps only; ±0.8 kcal/mol)

(reaction energy; kcal/mol)
O=[O+][O-].Oc1ccccn1 → OOOc1ccnc(O)c1: -46.1
BO.C#Cc1ccccn1 → C#CC1(BO)C=CCC=N1: 0.8
CS.Oc1ccccn1 → CSC1C=C(O)N=CC1: 13.7
Brc1ccccn1.C1=CCC=C1 → Brc1cccc(C2C=CCC2)n1: -23.0
Nc1ccccn1.c1ccncc1 → Nc1ccc(C2C=CCC=N2)cn1: 9.0
COC(=S)CBr.SC1=COC1 → CO/C(=C/Br)SC1(S)COC1: -7.7
CC(=O)c1ccccn1.NN → C/C(O)=C1\N=CC=CC1NN: 15.0
CP(C)c1ccccn1.[SiH4] → CP(C)C1=NCC=CC1[SiH3]: 1.2
Br.CC(C)c1ccccn1 → CC(C)C1=CC(Br)CC=N1: 10.6
CCO.NC(=O)c1ccccn1 → CCOC1C=C(C(N)=O)N=CC1: 16.1
Oc1ccccn1.[SiH4] → OC1([SiH3])C=CCC=N1: 14.7
Br.c1ccc(-c2ccccn2)cc1 → Br[C@H]1C=CC=C[C@@H]1c1ccccn1: 15.1
Nc1ccc(-c2ccccn2)cc1.O=[O+][O-] → Nc1ccc(-c2ccc(OOO)cn2)cc1: -43.3
CNC=N.NCCC(=O)O → CNC(N)NCCC(=O)O: -7.1
C=C/C=C/NC.CP1CCCO1 → C=C[C@H]([CH-][NH2+]C)[C@H]1CCP(C)O1: 38.0